Easiest reactions found, calculated (gas phase, no zero-point energy; products apart; closed-shell steps only; machine-learned potential, ±0.5 kcal/mol)

Reactant: C=C(NN)OCC
Product: C=C.CC(=O)NN
Barrier: 41 kcal/mol
Reaction energy: -8 kcal/mol

Reactant: C=C(NN)OCC
Product: CCO/C(C)=N\N
Barrier: 53 kcal/mol
Reaction energy: -13 kcal/mol

Reactant: C=C(NN)OCC
Product: C=C([N-]N)[OH+]CC
Barrier: 62 kcal/mol
Reaction energy: 59 kcal/mol

Reactant: C=C(NN)OCC
Product: CCCC(=O)NN
Barrier: 65 kcal/mol
Reaction energy: -34 kcal/mol

Reactant: C=C(NN)OCC
Product: C=C.C=C(O)NN
Barrier: 70 kcal/mol
Reaction energy: 17 kcal/mol

Reactant: C=C(NN)OCC
Product: CCOC1(C)NN1
Barrier: 71 kcal/mol
Reaction energy: 4 kcal/mol